[R]C1=CC(=O)C=CC1=O with hydrogen sulfide (addition): computed barriers against R (gas phase, electronic energies; relative to separate molecules; lowest routes found; ±0.07 eV)

R = cyanomethyl: N#CCC1=CC(=O)C=CC1=O.S → N#CCC1=CC(=O)C=CC1(O)S

R,barrier relative to R = H / eV,reaction energy / eV
trifluoromethoxy,0.23,-0.33
isopropenyl,0.03,-0.20
methylthio,0.21,-0.15
2-hydroxyethyl,0.09,-0.10
bromo,0.06,-0.30
difluoromethyl,0.06,-0.21
cyanomethyl,0.20,-0.18
H,0.00,-0.20
dimethylphosphino,0.02,-0.26
(R = H: 1.43 eV)